Ring closure (ring of 4), calculated (gas phase, electronic energies; closed-shell steps only; from a machine-learned potential, ±0.6 kcal/mol)

(barrier, reaction energy; kcal/mol)
C=N/C=C1/SCN1O | ON1CSC12C=NC2 | 46 | 8
CC/C=C(/N)N=O | CCC1ON=C1N | 39 | -4
C=C(C)/N=C(\Cl)ON | CC1=NC(Cl)(ON)C1 | 44 | 6
C/C=C/C(=C\OS)CC | CCC1=C[C@H](C)[C@@H]1OS | 51 | 8
C=CC1=CC(C)(Br)SN1 | C[C@]1(Br)SNC2=CC[C@H]21 | 47 | 21
CC(C)=N/C(F)=C/N | CC1(C)N=C(F)C1N | 35 | 4